Computed barriers for different R in [R]CCCl with fluoride (loss of chloride) (gas phase, no zero-point energy; relative to the pair in contact; products in contact; lowest routes found; from a machine-learned potential)

R = trifluoromethoxy: FC(F)(F)OCCCl.[F-] → C=COC(F)(F)F.F.[Cl-]

| R | barrier (kcal/mol) | reaction energy (kcal/mol) |
|---|---|---|
| trifluoromethoxy | 5.0 ± 0.6 | -28.4 ± 0.6 |
| H | 6.8 ± 0.3 | -27.8 ± 0.3 |
| isopropyl | 7.1 ± 0.5 | -16.0 ± 0.5 |
| 4-methylphenyl | 7.5 ± 0.8 | -12.2 ± 0.8 |
| aminomethyl | 9.8 ± 0.4 | -13.7 ± 0.4 |
| propargyl | 10.4 ± 0.5 | -14.7 ± 0.5 |
| amino | 14.3 ± 0.3 | -23.2 ± 0.3 |